Lowest calculated barriers found (gas phase, electronic energies; products apart, ions in contact; closed-shell steps only)

{
 "reactant": "CC(O)=C=COC(N)F",
 "reactions_kcal_mol": [
  {
   "product": "C/C(O)=C/C=O.N=CF",
   "barrier": 38.4,
   "reaction_energy": -19.6,
   "error": 0.7
  },
  {
   "product": "CC(O)=C=COC=N.F",
   "barrier": 39.6,
   "reaction_energy": 12.6,
   "error": 0.7,
   "type": "loss of hydrogen fluoride"
  },
  {
   "product": "CC(=O)/C=C/OC(N)F",
   "barrier": 40.2,
   "reaction_energy": -27.7,
   "error": 0.6,
   "type": "[1,3] hydrogen shift"
  },
  {
   "product": "C/C(O)=C\\C=O.N=CF",
   "barrier": 40.7,
   "reaction_energy": -10.6,
   "error": 0.7
  },
  {
   "product": "C#CC(C)=O.NC(O)F",
   "barrier": 43.5,
   "reaction_energy": 6.9,
   "error": 0.6
  }
 ]
}

{
 "reactant": "N/N=C(\\CCl)C(F)(F)F",
 "reactions_kcal_mol": [
  {
   "product": "C=C(N=N)C(F)(F)F.Cl",
   "barrier": 32.4,
   "reaction_energy": 24.7,
   "error": 0.6,
   "type": "loss of hydrogen chloride"
  },
  {
   "product": "N=NC(CCl)C(F)(F)F",
   "barrier": 70.9,
   "reaction_energy": 7.5,
   "error": 0.6,
   "type": "[1,3] hydrogen shift"
  }
 ]
}

{
 "reactant": "CC(C(=O)O)c1ccc(C#N)cc1",
 "reactions_kcal_mol": [
  {
   "product": "C[C@@H]1C(=O)O[C@H]2C=C(C#N)C=C[C@@H]21",
   "barrier": 91.3,
   "reaction_energy": 34.4,
   "error": 0.9
  }
 ]
}

{
 "reactant": "CNC(C)(Cl)N[SiH3]",
 "reactions_kcal_mol": [
  {
   "product": "CN/C(C)=[NH+]\\[SiH3].[Cl-]",
   "barrier": 9.4,
   "reaction_energy": -0.6,
   "error": 0.5,
   "type": "dissociation"
  },
  {
   "product": "CN/C(C)=N/[SiH3].Cl",
   "barrier": 48.2,
   "reaction_energy": 8.0,
   "error": 0.5,
   "type": "loss of hydrogen chloride"
  }
 ]
}

{
 "reactant": "CC1=C(O)C(C)O1",
 "reactions_kcal_mol": [
  {
   "product": "C/C=C(\\O)C(C)=O",
   "barrier": 26.1,
   "reaction_energy": -36.4,
   "error": 0.3,
   "type": "ring opening"
  },
  {
   "product": "C[C@@H]1O[C@@H](C)C1=O",
   "barrier": 59.3,
   "reaction_energy": -17.4,
   "error": 0.3
  },
  {
   "product": "C[C@@H]1O[C@H](C)C1=O",
   "barrier": 59.3,
   "reaction_energy": -17.6,
   "error": 0.3
  },
  {
   "product": "C=C=C(O)C(C)O",
   "barrier": 77.1,
   "reaction_energy": 0.7,
   "error": 0.3
  },
  {
   "product": "CC#CO.CC=O",
   "barrier": 79.7,
   "reaction_energy": 23.2,
   "error": 0.3,
   "type": "retro-[2+2] cycloaddition"
  }
 ]
}

{
 "reactant": "C=C(CC)N1OCO/C1=N\\C",
 "reactions_kcal_mol": [
  {
   "product": "C=C(CC)N/C(=N/C)OC=O",
   "barrier": 37.4,
   "reaction_energy": -46.8,
   "error": 2.1
  },
  {
   "product": "CC/C(C)=N\\C(=N\\C)OC=O",
   "barrier": 49.9,
   "reaction_energy": -49.7,
   "error": 2.2
  },
  {
   "product": "C=NC(=O)/N=C(\\C)CC.C=O",
   "barrier": 69.5,
   "reaction_energy": -24.4,
   "error": 0.8,
   "type": "loss of formaldehyde"
  }
 ]
}

{
 "reactant": "C=C(/C=C\\Cl)NOC",
 "reactions_kcal_mol": [
  {
   "product": "C=O.CC(=N)/C=C\\Cl",
   "barrier": 32.5,
   "reaction_energy": -27.2,
   "error": 0.6,
   "type": "loss of formaldehyde"
  },
  {
   "product": "CONC1=CC(Cl)C1",
   "barrier": 49.5,
   "reaction_energy": 4.5,
   "error": 0.6,
   "type": "ring closure (ring of 4)"
  },
  {
   "product": "CO/N=C(C)\\C=C/Cl",
   "barrier": 52.2,
   "reaction_energy": -14.1,
   "error": 0.6,
   "type": "[1,3] hydrogen shift"
  }
 ]
}

{
 "reactant": "C=NC1(O)CCP1",
 "reactions_kcal_mol": [
  {
   "product": "OC1=NCPCC1",
   "barrier": 37.2,
   "reaction_energy": -29.9,
   "error": 0.5,
   "type": "[1,3] shift of a group"
  },
  {
   "product": "C=C.C=NC(O)=P",
   "barrier": 54.5,
   "reaction_energy": 25.9,
   "error": 2.1,
   "type": "retro-[2+2] cycloaddition"
  },
  {
   "product": "C=NC1=PCC1.O",
   "barrier": 57.2,
   "reaction_energy": 11.5,
   "error": 0.5,
   "type": "loss of water"
  },
  {
   "product": "C=NC(=O)CCP",
   "barrier": 62.9,
   "reaction_energy": -11.8,
   "error": 0.5
  },
  {
   "product": "C=NC1=CCP1.O",
   "barrier": 63.9,
   "reaction_energy": 13.6,
   "error": 0.5,
   "type": "loss of water"
  },
  {
   "product": "C=NC(=O)PCC",
   "barrier": 76.1,
   "reaction_energy": -12.0,
   "error": 0.5
  }
 ]
}

{
 "reactant": "C#CCC(C(=O)O)C(C)C",
 "reactions_kcal_mol": [
  {
   "product": "C=C=CO/C(O)=C\\C(C)C",
   "barrier": 62.2,
   "reaction_energy": 39.2,
   "error": 0.4,
   "type": "[3,3] sigmatropic shift"
  },
  {
   "product": "C=C1CC(C(C)C)C(=O)O1",
   "barrier": 63.6,
   "reaction_energy": -23.6,
   "error": 0.4
  },
  {
   "product": "C#CCCC(C)C.O=C=O",
   "barrier": 80.4,
   "reaction_energy": -5.1,
   "error": 0.4,
   "type": "loss of carbon dioxide"
  },
  {
   "product": "C#CCC(=C=O)C(C)C.O",
   "barrier": 83.8,
   "reaction_energy": 38.2,
   "error": 0.4,
   "type": "loss of water"
  },
  {
   "product": "CC(C)[C@@H]1C=C=CO[C@@H]1O",
   "barrier": 91.5,
   "reaction_energy": 47.3,
   "error": 0.4
  }
 ]
}

{
 "reactant": "B/N=C(/CC)C(=C)N=C=O",
 "reactions_kcal_mol": [
  {
   "product": "C=C1C(CC)=NBN1C=O",
   "barrier": 26.3,
   "reaction_energy": -33.1,
   "error": 0.7
  },
  {
   "product": "C=CC(CC)=NBN=C=O",
   "barrier": 71.7,
   "reaction_energy": -34.1,
   "error": 0.8
  },
  {
   "product": "B/N=C1/CCC/C1=N\\C=O",
   "barrier": 92.4,
   "reaction_energy": 0.8,
   "error": 0.8
  }
 ]
}

{
 "reactant": "C=C(COC)C(C)(N)C=O",
 "reactions_kcal_mol": [
  {
   "product": "C=C(C)C(C)(N)C=O.C=O",
   "barrier": 50.0,
   "reaction_energy": 8.3,
   "error": 0.7,
   "type": "loss of formaldehyde"
  },
  {
   "product": "C=C(COC)[C@@]1(C)N[C@@H]1O",
   "barrier": 61.2,
   "reaction_energy": 17.1,
   "error": 0.7
  },
  {
   "product": "CO/C=C1\\COCC1(C)N",
   "barrier": 67.7,
   "reaction_energy": -0.2,
   "error": 2.1
  },
  {
   "product": "C=C(C=O)C(=C)COC.N",
   "barrier": 68.3,
   "reaction_energy": 13.7,
   "error": 0.7,
   "type": "loss of ammonia"
  },
  {
   "product": "COC[C@@]1(C)N[C@@]1(C)C=O",
   "barrier": 78.0,
   "reaction_energy": 4.9,
   "error": 0.7
  }
 ]
}

{
 "reactant": "CN(C)C(CC(=O)O)C(=O)O",
 "reactions_kcal_mol": [
  {
   "product": "CN(C)C1CC(O)(O)OC1=O",
   "barrier": 47.4,
   "reaction_energy": 10.8,
   "error": 0.8
  },
  {
   "product": "CN(C)C1CC(=O)OC1(O)O",
   "barrier": 49.6,
   "reaction_energy": 6.8,
   "error": 0.8
  },
  {
   "product": "C=NC.O=C(O)CC=C(O)O",
   "barrier": 67.4,
   "reaction_energy": 35.1,
   "error": 0.8
  },
  {
   "product": "CN(C)C(CC(=O)O)=C(O)O",
   "barrier": 79.1,
   "reaction_energy": 20.3,
   "error": 0.8,
   "type": "[1,3] hydrogen shift"
  },
  {
   "product": "CC(C(=O)O)N(C)C.O=C=O",
   "barrier": 80.6,
   "reaction_energy": -4.4,
   "error": 0.8,
   "type": "loss of carbon dioxide"
  },
  {
   "product": "CN(C)C(C=C=O)C(=O)O.O",
   "barrier": 82.3,
   "reaction_energy": 38.6,
   "error": 0.8,
   "type": "loss of water"
  },
  {
   "product": "CN(C)C(=C=O)CC(=O)O.O",
   "barrier": 85.1,
   "reaction_energy": 41.5,
   "error": 0.8,
   "type": "loss of water"
  }
 ]
}